Easiest reactions found, calculated (gas phase, no zero-point energy; products apart; closed-shell steps only; machine-learned potential, ±0.05 eV)

Reactant: Cc1ccc(-c2ccc(CN)cc2)cc1
Product: C=N.Cc1ccc(-c2ccccc2)cc1
Reaction energy: 0.99 eV
Barrier: 4.57 eV